Calculated barriers (electronic energies, gas phase; closed-shell steps only; ±0.7 kcal/mol)

From CCN(/C=C/N)SCN
→ C=C.NC/C=N\SCN: activation energy 56.0 kcal/mol  (loss of ethylene)
→ C=C.NC/C=N/SCN: activation energy 59.8 kcal/mol  (loss of ethylene)

* * *

From CCN(C[SiH2]CN)C(C)C
→ CCN(C(C)C)[SiH](C)CN: activation energy 77.1 kcal/mol